Computed reactant, transition state and product (electronic energies, gas phase; machine-learned potential, ±5 kJ/mol)

C=C=C(C)N(C)C → C=C[C-](C)[N+](=C)C ([1,4] hydrogen shift)

18
reactant, positions in Å
C 1.66 -0.75 -2.12
C 0.76 -0.26 -1.31
C -0.23 0.18 -0.55
C -1.16 1.25 -1.07
N -0.52 -0.35 0.72
C 0.42 -1.35 1.18
C -0.78 0.65 1.75
H 1.44 -1.61 -2.75
H 2.65 -0.32 -2.20
H -0.97 1.42 -2.12
H -2.20 0.94 -0.93
H -1.02 2.19 -0.54
H 0.50 -2.14 0.43
H 1.42 -0.94 1.35
H 0.05 -1.78 2.11
H 0.11 1.26 1.97
H -1.59 1.31 1.45
H -1.08 0.13 2.66

18
transition state, 150 kJ/mol above the reactant
C 1.30 -0.91 -2.22
C 0.50 -0.82 -1.15
C -0.06 0.22 -0.40
C -0.71 1.44 -0.96
N -0.12 -0.08 0.92
C 0.56 -1.26 1.22
C -1.05 0.53 1.84
H 1.40 -1.83 -2.76
H 1.91 -0.07 -2.55
H -0.49 1.51 -2.02
H -1.80 1.42 -0.85
H -0.34 2.34 -0.47
H 0.40 -1.73 -0.15
H 1.64 -1.20 1.19
H 0.18 -1.77 2.10
H -0.56 1.32 2.42
H -1.90 0.95 1.32
H -1.39 -0.23 2.53

18
product, 47 kJ/mol relative to the reactant
C 1.42 -0.51 -2.24
C 0.75 -0.85 -1.12
C -0.04 0.04 -0.32
C -0.36 1.41 -0.82
N -0.31 -0.32 0.95
C 0.33 -1.28 1.64
C -1.37 0.38 1.68
H 1.91 -1.26 -2.84
H 1.51 0.52 -2.56
H -0.65 1.36 -1.87
H -1.17 1.89 -0.27
H 0.51 2.07 -0.75
H 0.74 -1.89 -0.81
H 1.24 -1.69 1.24
H -0.15 -1.69 2.51
H -1.01 1.35 2.03
H -2.23 0.53 1.04
H -1.65 -0.22 2.54

Bond lengths, start to saddle to product (Å; atoms in order): C6–H13 1.09, 1.46, 2.56; C2–H13 2.57, 1.36, 1.09


NC(F)CC(=O)N=S → NC(F)CC12N=S1O2

13
reactant, positions in Å
N 0.57 0.01 1.79
C 0.28 0.98 0.80
F -0.46 2.01 1.38
C -0.55 0.50 -0.38
C 0.21 -0.46 -1.24
O 1.36 -0.77 -1.11
N -0.54 -0.94 -2.37
S -1.28 -2.31 -2.19
H 1.44 -0.47 1.59
H -0.17 -0.67 1.91
H 1.22 1.42 0.45
H -0.88 1.34 -0.99
H -1.46 0.01 -0.01

13
transition state, 120 kJ/mol above the reactant
N 0.66 0.05 1.75
C 0.45 0.98 0.70
F 0.07 2.19 1.24
C -0.65 0.62 -0.30
C -0.28 -0.54 -1.17
O 0.84 -1.15 -1.07
N -1.07 -0.99 -2.15
S -0.38 -2.45 -2.38
H 1.33 -0.66 1.49
H -0.20 -0.40 2.05
H 1.40 1.13 0.18
H -0.85 1.47 -0.95
H -1.57 0.40 0.24

13
product, 12 kJ/mol relative to the reactant
N 0.69 0.01 1.69
C 0.51 0.93 0.63
F 0.29 2.20 1.17
C -0.69 0.68 -0.27
C -0.51 -0.53 -1.13
O 0.57 -1.36 -1.00
N -1.24 -0.99 -2.09
S -0.12 -2.25 -2.29
H 1.40 -0.68 1.49
H -0.16 -0.45 1.97
H 1.43 0.99 0.05
H -0.86 1.54 -0.92
H -1.58 0.56 0.35

Bond lengths, start to saddle to product (Å; atoms in order): C5–S8 2.55, 2.26, 2.11; O6–S8 3.24, 2.21, 1.71